Calculated relative energies of isomers, kJ/mol (gas phase, no zero-point energy; best shapes found; machine-learned potential)

COc1ccc(CC(N)=O)cc1 < COc1ccc(CC(=N)O)cc1 < COC1=CC=C2CC(=N)OC2C1
0, 46 ± 4, 157 ± 4

C=C(C=O)SC < CSC1=COC1 < CSC1C=[O+][CH-]1
0, 120 ± 2, 321 ± 2

C[C@@H]1CNSC[C@H]1F < C[C@@H]1CNS[C@@]1(C)F < C=C(C)C(C)(F)SN
0, 8 ± 2, 54 ± 2

NC(=O)CS < N=C(O)CS < NC1(O)CS1
0, 49 ± 1, 104 ± 1